[1,4] hydrogen shift, calculated (electronic energies, gas phase; closed-shell steps only; from a machine-learned potential)

barrier, reaction energy in eV
- CC(C)N(C)C#CCN → C=[N+](/[C-]=C/CN)C(C)C: 2.71 ± 0.03, +1.08 ± 0.03
- C=CC1=CCOC(C)B1 → C/C=C1\[B+]C(C)OC[CH-]1: 3.19 ± 0.03, +2.60 ± 0.09
- C=C(Cl)N(N)CSC → CSC/[N+]([NH-])=C(/C)Cl: 1.93 ± 0.02, +0.57 ± 0.02
- CN=C=C=C(Cl)CN → C=N[C]/C=C(/Cl)CN: 2.43 ± 0.03, +0.26 ± 0.02
- CCOC(Cl)C#COC → C=[O+]/[C-]=C/C(Cl)OCC: 2.87 ± 0.03, +1.73 ± 0.03
- CC(=S)P1N=C(C)PC1O → CC1=P[C@H](O)P([C@H](C)[S-])#[N+]1: 1.56 ± 0.09, +1.53 ± 0.09
- C=C=C(C(=O)O)N(C)CC → C=C/C(C(=O)[O-])=[N+](\C)CC: 1.10 ± 0.03, -0.27 ± 0.03
- C=C(F)N(O)S → C/C(F)=[N+](\[O-])S: 1.43 ± 0.02, -0.03 ± 0.02
- CCC1=CN(C)/C1=C/S → CCC1C=[N+](C)/C1=C/[S-]: 1.86 ± 0.03, +0.28 ± 0.03
- C=NC#N → C#[N+][C-]=N: 4.14 ± 0.02, +2.40 ± 0.01
- C=C(CCNC)OP → CNCC/C(C)=[O+]/[PH-]: 1.80 ± 0.03, +1.10 ± 0.02
- COC(=C=N)CBr → C=[O+][C-](C=N)CBr: 1.94 ± 0.02, +1.22 ± 0.02